Easiest reactions found, calculated (gas phase, no zero-point energy; products apart; closed-shell steps only; ±0.6 kcal/mol)

**CC/N=C(/CO)C(C)F**

| product | reaction energy (kcal/mol) | barrier (kcal/mol) |
|---|---|---|
| C=C/C(CO)=N\CC.F | +12.6 | 64.4 |
| C/C=N/C(=C/C)CO.F | +11.9 | 70.0 |
| C=C.CC(F)C(=N)CO | +19.7 | 73.5 |
| C=O.CC/N=C\C(C)F | +25.7 | 101.8 |